Easiest reactions found, calculated (gas phase, electronic energies; reactants and products apart; closed-shell steps only)

CC(F)(C#CN)CCN

| product | barrier (eV) | reaction energy (eV) |
|---|---|---|
| CC(=C=C(N)F)CCN | 2.10 ± 0.03 | -0.04 ± 0.03 |
| C=C(C#CN)CCN.F | 2.35 ± 0.03 | 0.52 ± 0.03 |
| C/C(C#CN)=C\CN.F | 2.35 ± 0.03 | 0.56 ± 0.03 |
| C[C@@]1(F)CCN[C@H]1[C]N | 2.36 ± 0.03 | -0.07 ± 0.03 |
| C[C@@]1(F)CCN[C@@H]1[C]N | 2.41 ± 0.03 | -0.01 ± 0.03 |
| CC(=C=C=N)CCN.F | 2.41 ± 0.03 | 0.56 ± 0.03 |
| C=CC(C)(F)C#CN.N | 2.90 ± 0.03 | 0.71 ± 0.03 |
| C=N.CC(C)(F)C#CN | 4.59 ± 0.03 | 0.90 ± 0.03 |

* * *

SCC1=N[C@@H]2O[C@H]12

| product | barrier (eV) | reaction energy (eV) |
|---|---|---|
| O=CC1N=C1CS | 1.10 ± 0.02 | -1.18 ± 0.02 |
| C1S[C@]12N[C@@H]1O[C@@H]12 | 1.41 ± 0.02 | -0.43 ± 0.02 |
| SCc1cocn1 | 1.52 ± 0.09 | -2.90 ± 0.02 |

* * *

ON(COCl)C1CCCC1

| product | barrier (eV) | reaction energy (eV) |
|---|---|---|
| Cl.O=CN(O)C1CCCC1 | 2.53 ± 0.09 | -2.14 ± 0.03 |
| ClO/C=N/C1CCCC1.O | 2.70 ± 0.03 | -1.30 ± 0.03 |
| ClOCN=C1CCCC1.O | 2.79 ± 0.03 | -1.18 ± 0.03 |
| COCl.O=NC1CCCC1 | 4.79 ± 0.03 | 1.05 ± 0.03 |

* * *

C=N[C@@]1(P)C=C(O)N[C@@H](C)N1

| product | barrier (eV) | reaction energy (eV) |
|---|---|---|
| C=N[C@@]1(P)C=C([O-])[NH2+][C@@H](C)N1 | 1.75 ± 0.03 | 0.78 ± 0.03 |
| C=NC(P)(CC(=N)O)/N=C/C | 2.49 ± 0.04 | 0.01 ± 0.03 |

* * *

C#CC(C)(CC)NN

| product | barrier (eV) | reaction energy (eV) |
|---|---|---|
| C=C=C(C)CC.N=N | 2.12 ± 0.02 | 0.66 ± 0.02 |
| C=C1N(N)C1(C)CC | 2.94 ± 0.09 | 0.14 ± 0.02 |

* * *

C/N=C/[C@@]12C[C@@H](CN=C1C)O2

| product | barrier (eV) | reaction energy (eV) |
|---|---|---|
| C=C(/C=N/C)/C(C)=N\CC=O | 1.90 ± 0.09 | 0.01 ± 0.03 |
| C=CC/N=C(/C)C(=O)/C=N/C | 2.25 ± 0.04 | 0.08 ± 0.03 |

* * *

C1=NC2PN2C1.C=C(O)C(=O)S

| product | barrier (eV) | reaction energy (eV) |
|---|---|---|
| [O-]/C(S)=C(\O)CC1C[N+](=P)C=N1 | 1.30 ± 0.10 | -0.42 ± 0.09 |

* * *

CC(=O)NC(C)OS(C)(=O)=O

| product | barrier (eV) | reaction energy (eV) |
|---|---|---|
| C=CNC(C)=O.CS(=O)(=O)O | 1.51 ± 0.03 | 0.90 ± 0.03 |
| C=S(=O)(O)OC(C)NC(C)=O | 3.05 ± 0.03 | 2.23 ± 0.03 |